Computed reactions, easiest found (gas phase, electronic energies; reactants and products apart; ±0.04 eV)

Start: C=[N+](C)[O-].CC/C=C/C(=O)OC
  CC[C@H]1ON(C)C[C@@H]1C(=O)OC   barrier 0.42 eV, reaction energy -1.34 eV
  C=[N+]([CH2-])OC(C=C=O)CC.CO   barrier 2.55 eV, reaction energy +2.65 eV
  C=NC.CC/C=C/C(=O)OOC   barrier 2.99 eV, reaction energy +1.33 eV

Start: C=[N+](C)[O-].CC#C/C=C/C(=O)OC
  CC#C[C@H]1ON(C)C[C@@H]1C(=O)OC   barrier 0.40 eV, reaction energy -1.08 eV
  COC(=O)/C=C/C1=C(C)ON(C)C1   barrier 0.58 eV, reaction energy -2.23 eV
  CC#C/C=C/C(=O)ON(C)COC   barrier 1.72 eV, reaction energy -0.47 eV